Computed reactions and barriers (gas phase, no zero-point energy; products apart; closed-shell steps only; ±0.7 kcal/mol)

CN[NH:1][CH:2]1C(C)=C(C)C[S:3]1 → CN/[N:1]=[CH:2]\C(C)=C(\C)C[SH:3] (rearrangement): broken N1–H4, C2–S3; formed S3–H4; ΔE +13.0 kcal/mol, Ea = 53.7 kcal/mol

CC1=C(C)[CH:2](N[NH:1]C)SC1 → CC1=[C:2](N[NH2+:1]C)SC[C-]1C ([1,3] hydrogen shift): broken C2–H3; formed N1–H3; ΔE +66.2 kcal/mol, Ea = 67.2 kcal/mol

CNN[CH:1]1[S:2][CH2:3]C(C)=[C:4]1C → CNN[C:1](=[S:2])[CH:4](C)C(C)=[CH2:3] (rearrangement): broken C1–H5, S2–C3; formed C4–H5; ΔE +0.3 kcal/mol, Ea = 71.2 kcal/mol

CC1=C(C)C([NH:3][NH:2][CH3:1])SC1 → CC1=C(C)C([NH2:3])SC1.[CH2:1]=[NH:2] (fragmentation): broken C1–H4, N2–N3; formed N3–H4; ΔE -3.2 kcal/mol, Ea = 72.9 kcal/mol